Calculated reactions and barriers (gas phase, no zero-point energy; products apart, ions in contact)

CCN(C(Br)=[C:2]=N)[CH3:1]>>CC[N+]([C-](Br)[CH:2]=N)=[CH2:1]
broken C1-H3; formed C2-H3
barrier 143 ± 2 kJ/mol   ΔE +18 ± 2 kJ/mol

CN(C(Br)=[C:2]=N)[CH2:1]C>>C/[N+]([C-](Br)[CH:2]=N)=[CH:1]/C
broken C1-H3; formed C2-H3
barrier 144 ± 2 kJ/mol   ΔE +23 ± 2 kJ/mol

C[N:3](C(Br)=[C:4]=N)[CH2:2][CH3:1]>>C/[N:3]=C(/Br)[CH:4]=N.[CH2:1]=[CH2:2]
broken C1-H5, C2-N3; formed C4-H5
barrier 218 ± 2 kJ/mol   ΔE +26 ± 2 kJ/mol

CCN(C)[C:1](Br)=[C:2]=[NH:3]>>CCN(C)[C:1]1(Br)[CH:2]=[N:3]1
broken N3-H4; formed C1-N3, C2-H4
barrier 267 ± 2 kJ/mol   ΔE +25 ± 2 kJ/mol

C[N:3](C(Br)=C=N)[CH2:2][CH3:1]>>C[NH:3]C(Br)=C=N.[CH2:1]=[CH2:2]
broken C1-H4, C2-N3; formed N3-H4
barrier 308 ± 2 kJ/mol   ΔE +98 ± 2 kJ/mol

C=N[C:1](O)(C(CC)=[C:3]=O)[Br:2]>>C=N/[C:1](O)=C(/CC)[C:3](=O)[Br:2]
broken C1-Br2; formed Br2-C3
barrier 77 ± 3 kJ/mol   ΔE -62 ± 3 kJ/mol

C=N[C:1]([OH:2])([Br:3])[C:4](CC)=[C:5]=O>>C=N[C:1](=[O:2])[CH:4](CC)[C:5](=O)[Br:3]
broken C1-Br3, O2-H6; formed Br3-C5, C4-H6
barrier 204 ± 3 kJ/mol   ΔE -105 ± 3 kJ/mol

CC[C:3](=C=[O:4])[C:2](O)(Br)N=[CH2:1]>>CC[C:3]#C[O:4][CH2:1]/N=[C:2](\O)Br
broken C2-C3; formed C1-O4
barrier 224 ± 3 kJ/mol   ΔE +129 ± 3 kJ/mol

NSC(=[CH2:1])[N:2]1C[C:3]1(Cl)[CH3:4]>>NS/C([CH3:1])=[N:2]/C[C:3](Cl)=[CH2:4]
broken N2-C3, C4-H5; formed C1-H5
barrier 144 ± 3 kJ/mol   ΔE -75 ± 3 kJ/mol

NSC(=[CH2:1])[N:2]1C[C:3]1(Cl)[CH3:4]>>NS/C([CH3:1])=[N:2]\C[C:3](Cl)=[CH2:4]
broken N2-C3, C4-H5; formed C1-H5
barrier 176 ± 3 kJ/mol   ΔE -55 ± 3 kJ/mol

C=C(SN)N1C[C:1]1([CH3:2])[Cl:3]>>C=C(SN)N1C[C:1]1=[CH2:2].[ClH:3]
broken C1-Cl3, C2-H4; formed Cl3-H4
barrier 196 ± 3 kJ/mol   ΔE +124 ± 3 kJ/mol

CC1(Cl)[N:2](C(SN)=[CH2:1])[CH2:3]1>>CC1(Cl)[N:2]=C(SN)[CH2:1][CH2:3]1
broken N2-C3; formed C1-C3
barrier 198 ± 9 kJ/mol   ΔE -180 ± 3 kJ/mol

C=C(SN)[N:1]1C[C:2]1(Cl)[CH3:3]>>C=C(SN)[NH:1]C[C:2](Cl)=[CH2:3]
broken N1-C2, C3-H4; formed N1-H4
barrier 273 ± 3 kJ/mol   ΔE -43 ± 3 kJ/mol

C=C(SN)N1[CH2:1][C:2]1(C)[Cl:3]>>C=C(SN)N1[CH:1]=[C:2]1C.[ClH:3]
broken C1-H4, C2-Cl3; formed Cl3-H4
barrier 280 ± 3 kJ/mol   ΔE +234 ± 3 kJ/mol

C=CC(=N)[C:1](C)([OH:2])[SH:3]>>C=CC(=N)[C:1](C)=[S:3].[OH2:2]
broken C1-O2, S3-H4; formed O2-H4
barrier 141 ± 2 kJ/mol   ΔE +56 ± 2 kJ/mol

C=CC(=N)[C:1](C)([OH:2])[SH:3]>>C=CC(=N)[C:1](C)=[O:2].[SH2:3]
broken C1-S3, O2-H4; formed S3-H4
barrier 202 ± 2 kJ/mol   ΔE +47 ± 2 kJ/mol

C[C:3](O)([C:2](=N)C=[CH2:1])[SH:4]>>C[C:3](O)=[S:4].N=[C:2]=C[CH3:1]
broken C2-C3, S4-H5; formed C1-H5
barrier 246 ± 2 kJ/mol   ΔE +76 ± 2 kJ/mol

CC(O)(C(=N)[CH:2]=[CH2:1])[SH:3]>>C[C@@]1(O)C(=N)[C@@H:2]([CH3:1])[S:3]1
broken S3-H4; formed C1-H4, C2-S3
barrier 286 ± 2 kJ/mol   ΔE -21 ± 2 kJ/mol

N=[C:2](C=[CH2:1])[C:3](O)(S)[CH3:4]>>N=[C:2]=C[CH3:1].O[C:3](S)=[CH2:4]
broken C2-C3, C4-H5; formed C1-H5
barrier 298 ± 2 kJ/mol   ΔE +148 ± 2 kJ/mol

CC(S)(C(=N)[CH:2]=[CH2:1])[OH:3]>>C[C@]1(S)C(=N)[C@H:2]([CH3:1])[O:3]1
broken O3-H4; formed C1-H4, C2-O3
barrier 307 ± 2 kJ/mol   ΔE +40 ± 2 kJ/mol

C/C(C(Cl)=[CH2:1])=[N:2]\N(C)C>>CC1=C(Cl)[CH2:1][N:2]1N(C)C
formed C1-N2
barrier 153 ± 3 kJ/mol   ΔE +75 ± 3 kJ/mol

C=C(Cl)/C(=N/[N:2](C)[CH3:3])[CH3:1]>>C=C(Cl)C(/N=[N:2]/C)=[CH2:1].[CH4:3]
broken C1-H4, N2-C3; formed C3-H4
barrier 301 ± 9 kJ/mol   ΔE +64 ± 3 kJ/mol

C/C(=N\N(C)C)[C:2](=[CH2:1])[Cl:3]>>C/C(=N\N(C)C)[C:2]#[CH:1].[ClH:3]
broken C1-H4, C2-Cl3; formed Cl3-H4
barrier 328 ± 3 kJ/mol   ΔE +133 ± 3 kJ/mol

CN(C)/N=[C:2](/C(Cl)=[CH2:1])[CH3:3]>>CN(C)N=[C:2]=C(Cl)[CH2:1][CH3:3]
broken C2-C3; formed C1-C3
barrier 402 ± 3 kJ/mol   ΔE +52 ± 3 kJ/mol

N[CH:2](C=[CH2:1])[S:3]C(Cl)=[C:4]=S>>N/[CH:2]=C\[CH2:1][C:4](=S)C(Cl)=[S:3]
broken C2-S3; formed C1-C4
barrier 75 ± 3 kJ/mol   ΔE -62 ± 3 kJ/mol

C=C[CH:1](N)SC(Cl)=[C:2]=S>>C=C[C:1](=[NH2+])S/C(Cl)=[CH:2]/[S-]
broken C1-H3; formed C2-H3
barrier 126 ± 3 kJ/mol   ΔE +19 ± 3 kJ/mol

C=C[CH:1](N)[S:2]C(Cl)=C=S>>C=C[CH:1]=[NH2+].S=C=C(Cl)[S-:2]
broken C1-S2
barrier 134 ± 3 kJ/mol   ΔE +92 ± 3 kJ/mol

C=C[CH:1]([NH2:2])[S:3]C(Cl)=[C:4]=S>>C=C[CH:1]=[NH:2].S=[CH:4]C(Cl)=[S:3]
broken C1-S3, N2-H5; formed C4-H5
barrier 149 ± 3 kJ/mol   ΔE +45 ± 3 kJ/mol

C=[CH:1][CH:2](N)[S:3]C(Cl)=[C:4]=S>>C=[C:1]=[CH:2]N.S=[CH:4]C(Cl)=[S:3]
broken C1-H5, C2-S3; formed C4-H5
barrier 217 ± 3 kJ/mol   ΔE +122 ± 3 kJ/mol